Calculated reaction path (gas phase, electronic energies; machine-learned potential, ±3 kJ/mol)

CC[C@]1(N)CC[C@H](O)N1C → CCC(N)(CCC=O)NC

26
reactant, positions in Å
C 0.81 -0.72 -2.52
C 1.32 -0.54 -1.09
C 0.46 0.38 -0.23
N 0.32 1.72 -0.79
C 1.03 0.54 1.20
C -0.22 0.76 2.08
C -1.39 0.71 1.10
O -2.53 0.19 1.72
N -0.92 -0.11 -0.05
C -0.98 -1.53 0.27
H -0.22 -1.07 -2.53
H 1.42 -1.45 -3.06
H 0.85 0.21 -3.07
H 2.32 -0.11 -1.11
H 1.42 -1.51 -0.61
H 1.24 2.11 -1.00
H -0.19 1.66 -1.67
H 1.73 1.37 1.24
H 1.56 -0.36 1.50
H -0.20 1.70 2.62
H -0.34 -0.04 2.81
H -1.59 1.71 0.71
H -3.28 0.37 1.16
H -0.33 -1.83 1.10
H -0.71 -2.11 -0.61
H -2.00 -1.79 0.54

26
transition state, 246 kJ/mol above the reactant
C 0.56 -0.81 -2.50
C 1.16 -0.56 -1.13
C 0.38 0.43 -0.26
N 0.21 1.73 -0.90
C 1.02 0.62 1.16
C -0.12 0.59 2.22
C -1.33 0.82 1.33
O -2.63 0.47 1.46
N -0.98 -0.06 0.12
C -1.00 -1.49 0.48
H -0.48 -1.13 -2.43
H 1.11 -1.59 -3.02
H 0.59 0.08 -3.13
H 2.17 -0.14 -1.23
H 1.29 -1.50 -0.60
H 1.10 2.19 -0.97
H -0.16 1.62 -1.84
H 1.54 1.58 1.17
H 1.76 -0.15 1.34
H -0.01 1.37 2.96
H -0.16 -0.37 2.74
H -1.21 1.83 0.93
H -2.19 0.19 0.10
H -0.12 -1.76 1.07
H -1.02 -2.09 -0.42
H -1.90 -1.65 1.06

26
product, 18 kJ/mol relative to the reactant
C 0.93 -0.33 -2.59
C 1.28 -0.04 -1.13
C 0.07 0.19 -0.22
N -0.50 1.49 -0.54
C 0.57 0.24 1.23
C -0.50 0.58 2.27
C -0.94 2.01 2.22
O -2.09 2.37 2.33
N -0.98 -0.83 -0.34
C -0.58 -2.21 -0.08
H 0.40 -1.28 -2.69
H 1.84 -0.40 -3.18
H 0.32 0.45 -3.03
H 1.92 0.84 -1.07
H 1.87 -0.88 -0.74
H -0.53 1.63 -1.54
H -1.46 1.53 -0.22
H 1.37 0.98 1.27
H 1.03 -0.72 1.48
H -0.06 0.43 3.26
H -1.37 -0.06 2.18
H -0.13 2.76 2.11
H -1.37 -0.76 -1.27
H -0.39 -2.35 0.98
H 0.31 -2.53 -0.63
H -1.41 -2.86 -0.36

Bond lengths, start to saddle to product (Å; atoms in order): C7–N9 1.48, 1.53, 3.83; O8–H23 0.96, 1.46, 4.82; N9–H23 2.69, 1.23, 1.01


CC#C/C(N)=N/C(C)O → CC#CC(=N)/N=C/C.O (loss of water)

19
reactant, positions in Å
C -0.80 -1.35 -3.88
C -0.49 -0.71 -2.60
C -0.23 -0.21 -1.54
C 0.08 0.43 -0.28
N 0.25 1.79 -0.35
N 0.23 -0.30 0.77
C 0.64 0.40 1.97
C 0.84 -0.60 3.08
O -0.30 1.41 2.36
H -1.88 -1.39 -4.04
H -0.35 -0.80 -4.70
H -0.42 -2.37 -3.89
H 0.06 2.29 0.50
H -0.07 2.23 -1.20
H 1.56 0.95 1.78
H 1.57 -1.34 2.78
H 1.17 -0.10 3.99
H -0.10 -1.11 3.28
H -1.13 0.97 2.54

19
transition state, 125 kJ/mol above the reactant
C -0.67 -1.33 -3.98
C -0.44 -0.72 -2.67
C -0.24 -0.23 -1.59
C -0.01 0.39 -0.31
N -0.04 1.70 -0.17
N 0.19 -0.41 0.75
C 0.77 0.18 1.80
C 0.82 -0.58 3.08
O -0.18 1.68 2.27
H -1.74 -1.38 -4.19
H -0.20 -0.74 -4.76
H -0.27 -2.34 -4.01
H -0.19 1.94 1.17
H -0.25 2.20 -1.03
H 1.64 0.81 1.59
H 1.54 -1.39 2.97
H 1.12 0.07 3.90
H -0.15 -1.02 3.29
H -1.06 1.35 2.47

19
product, 35 kJ/mol relative to the reactant
C -0.47 -1.40 -4.02
C -0.42 -0.78 -2.70
C -0.38 -0.26 -1.61
C -0.31 0.37 -0.32
N -0.43 1.64 -0.14
N -0.18 -0.50 0.76
C 0.74 -0.22 1.60
C 0.92 -0.99 2.86
O -0.08 2.45 2.64
H -1.51 -1.48 -4.35
H 0.07 -0.81 -4.75
H -0.04 -2.40 -3.99
H -0.29 2.31 1.70
H -0.57 2.11 -1.02
H 1.43 0.61 1.42
H 1.92 -1.40 2.92
H 0.80 -0.30 3.70
H 0.18 -1.78 2.93
H -0.77 3.04 2.96

Bond lengths, start to saddle to product (Å; atoms in order): N5–H13 1.01, 1.37, 1.96; C7–O9 1.43, 1.83, 2.98; O9–H13 2.08, 1.13, 0.97


CO[C@]1(N)CCO[C@@H]1C#N → COC(=N)CCOC=C=N

20
reactant, positions in Å
C 0.34 -1.92 -1.29
O 0.80 -0.86 -0.46
C -0.03 0.27 -0.33
N -0.79 0.53 -1.53
C 0.89 1.42 0.05
C 1.23 1.06 1.49
O 0.03 0.49 2.04
C -0.85 0.16 0.99
C -1.45 -1.16 1.21
N -1.98 -2.18 1.36
H 1.09 -2.70 -1.19
H -0.62 -2.31 -0.95
H 0.28 -1.61 -2.32
H -1.12 1.48 -1.55
H -1.60 -0.08 -1.61
H 0.34 2.36 0.01
H 1.75 1.46 -0.61
H 2.03 0.32 1.53
H 1.49 1.92 2.10
H -1.67 0.89 0.94

20
transition state, 212 kJ/mol above the reactant
C 0.48 -2.17 -1.14
O 0.92 -0.93 -0.55
C 0.23 0.16 -0.77
N -0.84 0.12 -1.53
C 0.85 1.36 -0.14
C 1.19 1.10 1.34
O 0.27 0.25 2.01
C -1.04 0.48 1.62
C -1.74 -0.47 0.96
N -2.26 -1.19 0.16
H 1.30 -2.86 -0.99
H -0.42 -2.51 -0.63
H 0.28 -2.02 -2.20
H -1.27 1.03 -1.61
H -1.61 -0.60 -1.05
H 0.17 2.20 -0.25
H 1.78 1.59 -0.66
H 2.16 0.61 1.43
H 1.25 2.07 1.84
H -1.55 1.35 2.04

20
product, 119 kJ/mol relative to the reactant
C 1.44 -2.02 -1.56
O 1.56 -0.79 -0.85
C 0.53 0.06 -0.98
N -0.46 -0.21 -1.74
C 0.72 1.28 -0.13
C 0.93 0.93 1.34
O -0.06 0.03 1.83
C -1.32 0.58 1.83
C -2.32 -0.06 1.25
N -3.27 -0.74 0.87
H 2.34 -2.58 -1.33
H 0.55 -2.55 -1.24
H 1.37 -1.83 -2.63
H -1.13 0.55 -1.70
H -3.54 -0.58 -0.10
H -0.14 1.93 -0.25
H 1.60 1.82 -0.48
H 1.88 0.40 1.47
H 0.95 1.84 1.94
H -1.49 1.52 2.34

Bond lengths, start to saddle to product (Å; atoms in order): C3–C8 1.56, 2.73, 3.40; N4–H15 1.01, 1.16, 3.51; N10–H15 3.65, 1.49, 1.02